Calculated reactions (gas phase, electronic energies; relative to separate molecules; closed-shell steps only; machine-learned potential)

**C=C1CCC(Cl)O1**
- C=C1CC=CO1.Cl: barrier 45.6 ± 0.5 kcal/mol  (loss of hydrogen chloride)
- C=C1CC(Cl)CO1: barrier 71.7 ± 0.6 kcal/mol
- C=C=CCC(O)Cl: barrier 95.6 ± 0.5 kcal/mol
- C=CCCC(=O)Cl: barrier 101.3 ± 0.5 kcal/mol

---

**C=C1OCC(C=O)O1**
- O=C1COC=CCO1: barrier 41.8 ± 0.3 kcal/mol  ([3,3] sigmatropic shift)
- C=C1OC/C(=C\O)O1: barrier 70.8 ± 0.3 kcal/mol  ([1,3] hydrogen shift)

---

**C/C=N/SCCC**
- C/C=N/S.C=CC: barrier 64.7 ± 0.5 kcal/mol  (loss of propene)

---

**C=NC(C#CC(=C)C)NOC**
- C=NC(=N)C#CC(=C)C.CO: barrier 54.1 ± 0.8 kcal/mol  (loss of methanol)
- C=C(C)C1=CC(NOC)=NC1: barrier 67.5 ± 0.8 kcal/mol
- C#CC(=C)C.C=N/C=N/OC: barrier 74.3 ± 0.8 kcal/mol

---

**C/C=C(\F)N=O.C=CCCC=S**
- C=CCC[C@H]1ON=C(F)[C@@H](C)S1: barrier 6.7 ± 0.8 kcal/mol  ([4+2] cycloaddition)
- C[C@H]1C[C@H](CCC=S)ON=C1F: barrier 14.8 ± 0.8 kcal/mol  ([4+2] cycloaddition)
- C/C=C(\F)NOC/C=C/CC=S: barrier 25.3 ± 0.8 kcal/mol  (addition)
- C=CC[C@H](C=S)[C@H](C)/C(F)=N\O: barrier 31.3 ± 2.2 kcal/mol  (addition)
- C=C[C@](F)(N=O)[C@@H](C)CCC=S: barrier 35.5 ± 0.8 kcal/mol  (addition)

---

**C=C(C)O/N=C(\F)CC**
- CC/C(F)=N/CC(C)=O: barrier 37.1 ± 2.1 kcal/mol  ([1,3] shift of a group)

---

**C[C@H](O)[C@@H](N)NN**
- CC(O)C=N.NN: barrier 57.9 ± 0.5 kcal/mol
- C=CC(N)NN.O: barrier 73.6 ± 0.5 kcal/mol  (loss of water)
- C/C=C(/N)NN.O: barrier 79.0 ± 0.5 kcal/mol  (loss of water)

---

**CO/C(CCN)=C(\C)CO**
- C=C/C(OC)=C(/C)CO.N: barrier 62.3 ± 0.7 kcal/mol  (loss of ammonia)
- CO/C(=C/CN)C(C)CO: barrier 64.1 ± 0.7 kcal/mol
- C/C(=C/CCN)CO.C=O: barrier 101.3 ± 0.7 kcal/mol  (loss of formaldehyde)

---

**CO[C@]1(S)/C(=C/N)C[C@]1(N)S**
- CO.N/C=C1\CC(N)(S)C1=S: barrier 45.0 ± 0.8 kcal/mol  (loss of methanol)
- COC1(S)C(=N)C/C1=C\N.S: barrier 49.1 ± 0.8 kcal/mol  (loss of hydrogen sulfide)
- COC(=S)/C(=C/N)CC(N)S: barrier 55.7 ± 0.8 kcal/mol
- COC(S)(C(N)=S)/C(C)=C/N: barrier 60.1 ± 0.8 kcal/mol

---

**CCC1=C(F)N=NC(O)N1**
- CCC(=N)/C(F)=N\N=C/O: barrier 23.4 ± 0.7 kcal/mol  (ring opening)
- CCc1ncnnc1F.O: barrier 42.3 ± 0.7 kcal/mol  (loss of water)
- CCC1=NC(O)NN=C1F: barrier 43.7 ± 0.8 kcal/mol  ([1,5] hydrogen shift)

---

**PCC1=CCC1**
- C=CC(=C)CP: barrier 36.8 ± 0.5 kcal/mol  (ring opening)
- C1CC2(C1)CP2: barrier 60.1 ± 2.1 kcal/mol

---

**C#CC(ON)N1CC1**
- C=C=CN1CC1.N=O: barrier 43.9 ± 0.6 kcal/mol
- C#C/C=N\CC[NH2+][O-]: barrier 54.4 ± 0.6 kcal/mol
- C1=NC1.C=C=CON: barrier 55.9 ± 0.6 kcal/mol
- C#C/C=N/CCON: barrier 62.5 ± 0.6 kcal/mol
- C=NCC=C=CON: barrier 62.7 ± 0.7 kcal/mol
- C#CC(=O)N1CC1.N: barrier 69.3 ± 0.6 kcal/mol  (loss of ammonia)
- C#COC(N)N1CC1: barrier 97.9 ± 2.1 kcal/mol